Calculated reactions, lowest barriers found (electronic energies, gas phase; reactants and products apart; closed-shell steps only)

# CC1(N)C2=C1C2.CNCC(=S)Cl

| product | reaction energy (kcal/mol) | barrier (kcal/mol) | kind |
|---|---|---|---|
| CNCC(Cl)SNC1(C)C2=C1C2 | -14 ± 1 | 50 ± 1 | addition |


# O=C=C(F)C1=CN(S)SN1S

| product | reaction energy (kcal/mol) | barrier (kcal/mol) | kind |
|---|---|---|---|
| O=C1C(F)=C2C1N(S)SN2S | -1 ± 1 | 18 ± 1 | ring closure (ring of 4) |
| O=C(S)/C(F)=C1\C=NSN1S | -49 ± 1 | 22 ± 2 | [1,5] shift of a group |
| O=C/C(F)=C1\C2SN2SN1S | -15 ± 1 | 50 ± 1 |  |


# CC(CN)/N=N\O

| product | reaction energy (kcal/mol) | barrier (kcal/mol) | kind |
|---|---|---|---|
| C=CCN.N#N.O | -50 ± 1 | 35 ± 1 |  |
| CC1CNN=N1.O | -13 ± 1 | 37 ± 1 | loss of water |
| C/C=N/N=O.CN | 31 ± 1 | 72 ± 1 | loss of methylamine |
| C.NC/C=N/N=O | 28 ± 1 | 72 ± 1 | loss of methane |


# O=C=C=C=C1SC1=O

| product | reaction energy (kcal/mol) | barrier (kcal/mol) | kind |
|---|---|---|---|
| O=C=C=C=C=S.[C-]#[O+] | 2 ± 2 | 25 ± 2 | retro-[2+1] cycloaddition |


# N=CPN

| product | reaction energy (kcal/mol) | barrier (kcal/mol) | kind |
|---|---|---|---|
| C#N.NP | 13 ± 1 | 53 ± 1 | loss of hydrogen cyanide |
| N/C=P/N | 1 ± 1 | 64 ± 1 | [1,3] hydrogen shift |
| NP.[C-]#[NH+] | 28 ± 1 | 70 ± 2 |  |
| N#CPN.[H][H] | 13 ± 1 | 71 ± 2 | loss of hydrogen |
| N=C=PN.[H][H] | 38 ± 1 | 74 ± 1 | loss of hydrogen |
| NC1NP1 | 14 ± 1 | 75 ± 1 |  |


# CCCONCF

| product | reaction energy (kcal/mol) | barrier (kcal/mol) | kind |
|---|---|---|---|
| C=NOCCC.F | 5 ± 1 | 49 ± 1 | loss of hydrogen fluoride |
| CCCO.N=CF | -24 ± 1 | 61 ± 2 |  |
| C=CC.ONCF | 17 ± 1 | 67 ± 1 | loss of propene |


# S=C1OC=NSN1CS

| product | reaction energy (kcal/mol) | barrier (kcal/mol) | kind |
|---|---|---|---|
| C=S.SC1=NSN=CO1 | 27 ± 1 | 34 ± 1 |  |
| O=CN=S.S=C=NCS | 32 ± 2 | 35 ± 1 | retro-[4+2] cycloaddition |
| C#N.O=C=S.S=NCS | 19 ± 2 | 42 ± 1 |  |
| [S-]/C1=N\C[SH+]S/N=C\O1 | 36 ± 1 | 43 ± 1 | [1,3] shift of a group |
| S=C1NCSS/N=C\O1 | -12 ± 1 | 52 ± 1 |  |


# C=C1CCCC1CF

| product | reaction energy (kcal/mol) | barrier (kcal/mol) | kind |
|---|---|---|---|
| C=C1CCCC1=C.F | 10 ± 1 | 62 ± 1 | loss of hydrogen fluoride |
| C[C@@]12CCC[C@@H]1[C@@H]2F | 8 ± 1 | 82 ± 2 |  |
| C=CC(CF)C(=C)C | 17 ± 1 | 85 ± 2 |  |
| C=CC/C(C)=C/CF | 17 ± 1 | 85 ± 2 |  |
| C=CC/C(C)=C\CF | 17 ± 1 | 88 ± 2 |  |